Computed reactions and barriers (electronic energies, gas phase; reactants and products apart; machine-learned potential, ±0.7 kcal/mol)

C/[C:3](S)=[CH:4]/O.C[CH2:1][B:2](C)C>>C[CH2:1][C@H:4](O)[C@:3](C)(S)[B:2](C)C
broken C1–B2; formed C1–C4, B2–C3
Ea = 24.4 kcal/mol, reaction energy -19.8 kcal/mol

C/C(S)=[CH:3]/[OH:4].CC[B:1](C)[CH3:2]>>C/C(S)=[CH:3]\[CH3:2].CC[B:1](C)[OH:4]
broken B1–C2, C3–O4; formed B1–O4, C2–C3
Ea = 64.3 kcal/mol, reaction energy -36.8 kcal/mol

C/[C:2](S)=[CH:3]/O.CB(C)C[CH3:1]>>CB(C)C[CH2:1][C@H:3](O)[C@H:2](C)S
broken C1–H4; formed C1–C3, H4–C2
Ea = 91.4 kcal/mol, reaction energy -18.2 kcal/mol